Addition, calculated reaction energy (gas phase, no zero-point energy; relative to separate molecules; closed-shell steps only; ±0.8 kcal/mol)

(reaction energy; kcal/mol)
CNSC(N)F.O/C=C1/[C]O1 | CNSC(F)[NH2+][C-]1O/C1=C\O | 0.4
C=C(BO)CC.O=C=C1C=NO1 | C=C(CC)B(O)[O+]1N=C/C1=C\[O-] | -27.1
CC1SC=NS1.NN=C=C(N)O | C[C@@H]1SN[C@H](/C(=N\N)C(=N)O)S1 | -46.8
FCC=C=S.[SiH3]C1C=CC1 | FC/C=C\S[SiH2]C1C=CC1 | -47.2
CN/N=C/C#N.FC1=CCN1 | CNN[C@@H](C#N)[C@@H]1CN=C1F | -24.9
C#CCOC.SC1C=NCO1 | COC/C=C/[C@@H]1N=CO[C@H]1S | -46.2
CO/C=N/O.N=C=C(F)C=O | COC(N=O)N/C=C(\F)C=O | -16.8
C=C(C=O)CP.C=NC1NC1=C | C=N[C@@H]1C(=C)N1C[C@H](C=O)CP | -13.3
C=CCCO.CCNC(=N)N | CCN/C(N)=N/C(C)CCO | -20.3
O=C(O)CCC(=O)F.[CH2-][S+](C)C | [CH2-][S+](C)COC(F)CCC(=O)O | 8.2